Computed reactions and their energies (electronic energies, gas phase; relative to separate molecules; ±0.03 eV)

{"reactant": "C=CC(=O)/C(C)=C(/F)CN", "reactions_ev": [{"product": "C=C/C(O)=C(C)/C(F)=C/N", "reaction_energy": 0.09, "type": "[1,5] hydrogen shift"}, {"product": "CC1(/C(F)=C/N)CCC1=O", "reaction_energy": -0.06}, {"product": "C=C1C(O)=CCC1(F)CN", "reaction_energy": -0.45}, {"product": "NC/C(F)=C1/CCCC1=O", "reaction_energy": -0.81}]}


{"reactant": "C=[N+](C)[O-].CN(C)/C=C/c1ccncc1", "reactions_ev": [{"product": "CN1C[C@@H](c2ccncc2)[C@H](N(C)C)O1", "reaction_energy": -1.2, "type": "[3+2] cycloaddition"}]}